[R]CC(=O)Cl with formic acid (addition): computed barriers against R (electronic energies, gas phase; relative to separate molecules; lowest routes found; ±0.7 kcal/mol)

R = cyanomethyl: N#CCCC(=O)Cl.O=CO → N#CC/C=C(/Cl)OC(O)O

| R | barrier (kcal/mol) | reaction energy (kcal/mol) |
|---|---|---|
| hydroxy | 42.6 | 17.9 |
| chloromethyl | 42.9 | 19.3 |
| benzyl | 43.3 | 20.5 |
| H | 43.2 | 22.5 |
| isopropenyl | 40.6 | 17.8 |
| allyl | 43.7 | 20.7 |
| tert-butyl | 44.5 | 22.6 |
| cyanomethyl | 43.3 | 20.7 |